Computed reactions, easiest found (electronic energies, gas phase; closed-shell steps only)

product, barrier, reaction energy (eV)

# C=C1CONCP1
C=C(C)PCN=O	1.88 ± 0.02	0.39 ± 0.02
C=C1CO[NH2+]C[P-]1	2.05 ± 0.02	1.72 ± 0.02  (hydrogen shift)
C=NOCC(=C)P	2.68 ± 0.02	0.40 ± 0.02
C=C1[CH-]O[NH2+]CP1	2.78 ± 0.02	2.72 ± 0.02  (hydrogen shift)
C=C(C)[P-]C[NH+]=O	3.13 ± 0.02	0.95 ± 0.09